Calculated reactions, lowest barriers found (gas phase, electronic energies; reactants and products apart; closed-shell steps only; machine-learned potential)

reaction, barrier, reaction energy (kcal/mol)
CN1C=C=NC1.COCCOC>>COCCOCC1C=NCN1C  20.9 ± 2.2  -73.8 ± 0.8
CN1C=C=NC1.COCCOC>>COCCOC1[C]N(C)CN1C  77.0 ± 0.8  -41.6 ± 0.8
CCCC(C)(C)SO>>C=C(C)CCC.OS  55.8 ± 0.6  27.3 ± 0.6
CCCC(C)(C)SO>>CCC=C(C)C.OS  68.2 ± 2.1  26.4 ± 0.6
CCCC(C)(C)SO>>CCCC(C)(C)[OH+][S-]  80.1 ± 2.1  38.0 ± 0.6
CCCC(C)(C)SO>>CC(C)=S.CCCO  89.5 ± 2.1  12.5 ± 0.6
CCCC(C)(C)SO>>C=C(C)C.CCSO  99.4 ± 2.1  23.2 ± 0.6
CC1=C(C)N=C=C1>>CC1=C(C)C1C#N  18.1 ± 2.1  -36.9 ± 2.1
CC1=C(C)N=C=C1>>C=C1C=CN=C1C  65.3 ± 2.1  -62.7 ± 2.1
CC1=C(C)N=C=C1>>C=C1N=CC=C1C  65.7 ± 2.1  -65.0 ± 2.1
CSC1(C)CC=COC1>>C=C(C)SC.C=CC=O  56.5 ± 0.7  25.7 ± 0.6
CSC1(C)CC=COC1>>C=C1CC=COC1.CS  71.9 ± 0.7  25.9 ± 0.7
CSC1(C)CC=COC1>>CS[C@@]1(C)C[C@H]2CO[C@H]21  89.4 ± 2.1  30.1 ± 0.6
CSC1(C)CC=COC1>>CC1(CO)CC=CCS1  98.2 ± 0.6  -4.3 ± 0.6
CSC1(C)CC=COC1>>C=CCC(C)(C=O)SC  102.4 ± 0.7  6.8 ± 0.6
CSC1(C)CC=COC1>>CSC1(CO)CC=CC1  111.9 ± 0.6  -1.6 ± 0.6
CSC1(C)CC=COC1>>CS[C@]12COC[C@H](C1)C2  117.0 ± 0.7  12.6 ± 0.6
C=C(C)CC(Br)=C(C)C>>Br.C=C(C)C=C=C(C)C  59.8 ± 0.6  26.8 ± 0.7
C=C(C)CC(Br)=C(C)C>>C=C1CC(Br)C(C)(C)C1  67.8 ± 2.1  -16.0 ± 0.6
C=C(C)CC(Br)=C(C)C>>CC1=CC(Br)(C(C)C)C1  109.8 ± 0.6  3.5 ± 0.6
C=C1CCC=NC1C>>C=C1CCC=[NH+][C-]1C  66.6 ± 0.6  22.7 ± 0.6
C=C1CCC=NC1C>>C[C@@H]1N2C=CC[C@@]12C  72.9 ± 0.6  14.1 ± 0.6
C=C1CCC=NC1C>>C=C/N=C/C.C=C=C  79.3 ± 0.6  53.9 ± 0.6
C=C1CCC=NC1C>>[C-]#[N+]C(C)C(=C)CC  87.6 ± 0.6  17.3 ± 0.6
ClC/C=C1/CCCNS1>>N=CCCC(=S)CCCl  50.3 ± 0.6  3.1 ± 0.6
ClC/C=C1/CCCNS1>>NCCCC(=S)/C=C/Cl  60.6 ± 0.6  8.0 ± 0.6
ClC/C=C1/CCCNS1>>S=C1CCCNC1CCl  63.5 ± 2.1  -7.8 ± 0.6
ClC/C=C1/CCCNS1>>ClCCC12CCCN1S2  81.2 ± 0.6  2.6 ± 0.6
ClC/C=C1/CCCNS1>>C=NS/C(=C\CCl)CC  107.1 ± 0.6  16.2 ± 0.6
C[C@]1(C#N)CS[C@@]1(C)CO>>C=C(CO)C(C)(C#N)CS  57.9 ± 2.1  9.8 ± 0.7
C[C@]1(C#N)CS[C@@]1(C)CO>>C/C(C#N)=C(\C)CO.C=S  60.7 ± 2.1  30.8 ± 0.7
C[C@]1(C#N)CS[C@@]1(C)CO>>C[C@]12COC(=N)[C@@]1(C)CS2  63.6 ± 0.7  -5.6 ± 0.7
C[C@]1(C#N)CS[C@@]1(C)CO>>CC(=C=N)CS/C(C)=C\O  64.0 ± 0.7  24.5 ± 0.7
C[C@]1(C#N)CS[C@@]1(C)CO>>C[C@]1(C#N)CSC[C@@]1(C)O  66.2 ± 0.7  -15.9 ± 0.7
C[C@]1(C#N)CS[C@@]1(C)CO>>C=C(C)C#N.CC(=S)CO  70.1 ± 0.8  22.2 ± 0.7
C[C@]1(C#N)CS[C@@]1(C)CO>>C=O.C[C@H]1SC[C@]1(C)C#N  95.2 ± 0.7  22.6 ± 0.7
C/C=C1/NS[C@@H](O)[C@@H]1O>>CC/C(=[NH+]/[S-])C(O)C=O  38.2 ± 0.6  1.4 ± 0.6
C/C=C1/NS[C@@H](O)[C@@H]1O>>C/C=C(/NS)C(O)C=O  46.6 ± 0.6  5.5 ± 0.6
C/C=C1/NS[C@@H](O)[C@@H]1O>>C/C=C1/NSC=C1O.O  70.6 ± 0.7  9.7 ± 0.6
C/C=C1/NS[C@@H](O)[C@@H]1O>>C=CC1=CC(O)SN1.O  72.3 ± 0.7  6.4 ± 0.6
C=C/C(SC)=C(/C)F>>C=C(F)/C(=C\C)SC  66.2 ± 0.6  3.5 ± 0.6
C=C/C(SC)=C(/C)F>>C.C=CC(=S)C(=C)F  72.6 ± 2.1  20.6 ± 0.6
C=C/C(SC)=C(/C)F>>C=C=C(C=C)SC.F  75.8 ± 0.6  29.1 ± 0.6
C=C/C(SC)=C(/C)F>>C/C(F)=C1/CCCS1  95.1 ± 0.6  -17.7 ± 0.6
CO[C@@H]([C@H](F)CBr)[C@@H](O)Cl>>CO[C@H](C=O)[C@H](F)CBr.Cl  39.0 ± 0.7  12.8 ± 0.7
CO[C@@H]([C@H](F)CBr)[C@@H](O)Cl>>COCC(F)CBr.O=CCl  90.2 ± 0.7  11.5 ± 0.7
C=C(S)C#CNCON>>CC(=S)C#CNCON  50.4 ± 0.6  -10.5 ± 0.6
C=C(S)C#CNCON>>C=C1S/C1=C/NCON  50.6 ± 0.6  -5.6 ± 0.6
C=C(S)C#CNCON>>NOCNC=C=C1CS1  53.3 ± 2.1  1.2 ± 0.6
C=C(S)C#CNCON>>C=NC#CC(=C)S.NO  54.7 ± 0.6  16.5 ± 0.6
C=C(S)C#CNCON>>C=C(S)C#CNC[NH2+][O-]  56.5 ± 2.1  14.4 ± 0.6
C=C(S)C#CNCON>>C=C=C=C=NCON.S  58.3 ± 0.6  24.8 ± 0.7
C=C(S)C#CNCON>>CC(S)=C=C=NCON  60.1 ± 0.6  -5.1 ± 0.6